Easiest calculated reactions found for C#Cc1ccc[nH]1, by partner (electronic energies, gas phase; reactants and products apart; ±3 kJ/mol)

- hydroxyborane → OB/C=C/c1ccc[nH]1 (barrier 71 kJ/mol, reaction energy -223 kJ/mol)
- 1-methoxybutadiene → COC1C=CCC=C1c1ccc[nH]1 (barrier 101 kJ/mol, reaction energy -233 kJ/mol)
- dimethylamine → C[NH+](C)/C=[C-]\c1ccc[nH]1 (barrier 104 kJ/mol, reaction energy 97 kJ/mol)
- hydrazine → N[NH2+]/C=[C-]\c1ccc[nH]1 (barrier 123 kJ/mol, reaction energy 119 kJ/mol)
- hydroxylamine → O[NH2+]/C=[C-]\c1ccc[nH]1 (barrier 134 kJ/mol, reaction energy 127 kJ/mol)
- hydrogen cyanide → C#C[C@@]12C=C[C@@H](C=N1)N2 (barrier 164 kJ/mol, reaction energy 116 kJ/mol)
- silane → C=C=C1NC=CC1[SiH3] (barrier 165 kJ/mol, reaction energy -22 kJ/mol)
- pyrrole → C1=C[C@@H]2C=CN[C@@H]2[C@@H]2C=CNC=12 (barrier 167 kJ/mol, reaction energy 95 kJ/mol)
- water → C=C=C1C=CC=N1.O (barrier 174 kJ/mol, reaction energy 52 kJ/mol)